Calculated reaction path (electronic energies, gas phase; ±2 kJ/mol)

CC[C@@]1(Cl)C[C@@H]1F → CC/C(Cl)=C(\C)F

Start (Å)
C -0.9 0.0 1.8
C -0.4 -0.8 0.6
C -0.2 0.0 -0.6
Cl -1.7 0.7 -1.3
C 1.0 0.9 -0.8
C 0.8 -0.3 -1.6
F 0.6 -0.1 -2.9
H -0.9 -0.6 2.7
H -0.2 0.8 2.0
H -1.9 0.4 1.6
H 0.6 -1.2 0.8
H -1.1 -1.6 0.4
H 1.7 0.9 0.0
H 0.8 1.9 -1.3
H 1.4 -1.2 -1.4

Saddle point (Å), 281 kJ/mol above the start
C -1.0 -0.0 1.7
C -0.5 -0.9 0.6
C -0.6 -0.3 -0.8
Cl -2.2 -0.2 -1.5
C 1.6 1.0 -0.7
C 0.5 0.4 -1.4
F 0.3 0.8 -2.7
H -0.9 -0.5 2.6
H -0.4 0.9 1.7
H -2.0 0.2 1.5
H 0.5 -1.2 0.7
H -1.1 -1.9 0.6
H 1.7 0.9 0.3
H 2.5 1.1 -1.3
H 1.3 -0.4 -1.3

Product (Å), -56 kJ/mol from the start
C -1.3 0.3 1.6
C -0.6 -0.6 0.7
C -0.6 -0.2 -0.7
Cl -2.1 -0.1 -1.5
C 1.9 0.1 -1.0
C 0.5 0.1 -1.4
F 0.4 0.5 -2.7
H -1.3 -0.0 2.7
H -0.9 1.3 1.6
H -2.4 0.5 1.3
H 0.4 -0.8 1.1
H -1.1 -1.6 0.8
H 2.0 -0.1 0.1
H 2.3 1.1 -1.1
H 2.5 -0.6 -1.6

Bond lengths, start to saddle to product (Å; atoms in order): C3–C5 1.51, 2.58, 2.55; C6–H15 1.08, 1.18, 2.12; C5–H15 2.25, 1.61, 1.09